Isomers, calculated energies in kJ/mol (electronic energies, gas phase; best shapes found)

CCCC(C)(N)C(S)=C=S < CCCC(C)(N)C(=S)C=S < CCCC(C)(N)C1=C(S)S1
0, 4 ± 3, 101 ± 3

C/N=C/C(=C/CS)OC < C=N/C=C(/CCS)OC < C/N=C/[C@@]1(OC)C[C@H]1S
0, 1 ± 3, 45 ± 3

C[C@@H]1[SiH2][C@H]2OC[C@]1(C)S2 < CC1=CO[C@@H](S)[SiH2][C@H]1C < C[C@H](C=O)[C@H](C)[SiH2]C=S < C/C(=C/O)C(C)[SiH2]C=S
0, 51 ± 3, 56 ± 3, 79 ± 3

C=C(C)C(=O)C(=C)OC < C=C(OC)C1=C(C)CO1 < C=C1CO/C1=C(/C)OC < CO/C(C)=C1/OC=C1C
0, 95 ± 2, 105 ± 2, 124 ± 2

BOC(/C=C/CN)OC < [BH3-]OC(/C=C/CN)=[O+]\C < [BH3-]O/C(CC1CN1)=[O+]\C
0, 72 ± 3, 121 ± 3

C/C=N/C(C)(F)CCC < C/C=C\C(C)(F)NCC < C=C(F)C(CC)NCC < CC[C@@H]1N(CC)[C@]1(C)F < CC/C=[N+](/CC)[C-](C)F < CC[C-]1[NH+](CC)C1(C)F
0, 39 ± 3, 70 ± 3, 89 ± 3, 226 ± 3, 286 ± 3

CN=C=C(S)C(N)(N)OC < COC(N)(N)C=C=[N+](C)[S-] < COC(N)(N)C#CN(C)S
0, 113 ± 3, 128 ± 3

C/C=C([S-])/C(C)=[N+](/C)NS < C=C/C(S)=C(\C)N(C)NS < C=CC(S)/C(C)=[N+](/C)N[S-]
0, 4 ± 3, 69 ± 3

C=C(N)C=O < N[C]/C=C\O < NC1=CC1O < NC1(O)C=C1
0, 146 ± 2, 175 ± 1, 187 ± 2

CC1NC=CO1 < C/C=[NH+]/C=C\[O-] < C[C@@H]1O[C@H]1C=N
0, 45 ± 2, 53 ± 2